Addition, calculated (electronic energies, gas phase; relative to separate molecules; closed-shell steps only; from a machine-learned potential)

(barrier; kJ/mol)
C=C1SSC1F.O=CNNCO → C[C@@]1(O/C=N\NCO)SS[C@H]1F: 172 ± 4
C=NC(S)CO.CC(=S)N1N=CO1 → C=N[C@@H](S)CO[C@@H]1NN(C(C)=S)O1: 182 ± 4
C=CC(Cl)CN.N=N[SiH2]C=O → C[C@@H](C(=O)[SiH2]N=N)[C@H](Cl)CN: 162 ± 3
NN/C(F)=C/S.O=CO → NNC(F)(C=S)OCO: 178 ± 3
CC(C)=C=NN.N#CC1=NC1=N → CC(C)([C]NN)/N=C1N=C/1C#N: 161 ± 4
CC(=S)SSN.N#C/C=C\O → C=C(SSN)SC(=N)/C=C\O: 109 ± 3
C[Si-]1CSC=[NH+]1.N=C/C=C/F → C=[Si]1CS[C@@H]([C@H](F)/C=C\N)N1: 219 ± 9
NN/C(F)=C/S.O=CO → N/N=C(\F)C(S)C(O)O: 98 ± 3
C[Si-]1CSC=[NH+]1.N=C/C=C/F → C[Si]1=[NH+][C@@H]([C@@H](F)/C=C\[NH-])SC1: 115 ± 9
CC(=S)SSN.N#C/C=C\O → C[C@@](S)(SSN)[C@@H](C#N)C=O: 103 ± 3
CC1C=C1O.Nc1noc(Cl)n1 → CC1=C(O)[C@@H]1N1C(N)=NO[C@H]1Cl: 164 ± 4
CSN(C)N.OC1=NC1=S → CSN(C)[NH2+]C1([S-])N=C1O: 55 ± 3
CC=C=C(F)S.N#C[C@@H]1N[C@H]1S → C/C=C(\C(=N)[C@@H]1N[C@H]1S)C(F)=S: 118 ± 4
O=COC1CC1.ONC(S)PCl → O[C@@H](OC1CC1)N(O)[C@H](S)PCl: 185 ± 4
C=C(P)C1=CC1.CN(C)C(=O)F → C=C(P)C1(OC(F)N(C)C)C=C1: 234 ± 4